[1,3] hydrogen shift, calculated (gas phase, electronic energies; closed-shell steps only)

(reaction energy, barrier; kcal/mol)
CNC(=O)[C@@H](N)[C@H]1CO1>>C/N=C(/O)[C@@H](N)[C@H]1CO1  17.6 ± 0.6  49.3 ± 0.6
CS(=O)C(N)C(=O)NCC1CCC1>>C[S+](O)/C(N)=C(\[O-])NCC1CCC1  23.9 ± 0.9  50.0 ± 0.9
N#CCCNC(=O)CN>>N#CCC/N=C(/O)CN  15.4 ± 0.6  59.2 ± 0.7
CNC(=O)C(N)P(C)C>>CN/C(O)=C(\N)P(C)C  25.0 ± 0.6  65.5 ± 0.6
[N-]=[N+]=NCC[N+](=O)[O-]>>[N-]=[N+]=NC/C=[N+](\[O-])O  13.0 ± 0.6  66.0 ± 0.6
NC([SiH3])C(=O)NC[N+](=O)[O-]>>NC([SiH3])C(=O)N/C=[N+](\[O-])O  18.0 ± 0.7  66.8 ± 0.7
NCC(=O)NCO>>N/C=C(/O)NCO  25.5 ± 0.5  67.5 ± 0.5
O=C1CCC[C@@H]2CC[C@H]12>>OC1=CCC[C@@H]2CC[C@H]12  8.5 ± 0.4  68.4 ± 0.4
CSC(N)C(=O)NCO>>CS/C(N)=C(\O)NCO  18.6 ± 0.6  68.9 ± 0.7
C[Si](C)(C)CNC(=O)CN>>C[Si](C)(C)C[NH2+]/C([O-])=C\N  38.9 ± 0.7  80.4 ± 0.7